Loss of acetaldehyde, calculated barrier and reaction energy (gas phase, electronic energies; products apart; closed-shell steps only; machine-learned potential, ±0.6 kcal/mol)

barrier, reaction energy in kcal/mol
- CCOC(O)=C=CC(C)(C)C → CC(C)(C)CC#CO.CC=O: 52.6, +17.3
- CC[Si@H](Cl)[C@@H](C)C(C)=O → C/C=[Si](\Cl)CC.CC=O: 69.0, +54.0
- CC(=O)OC1=C(S)C1 → CC=O.O=C1C=C1S: 65.0, +12.4
- CCNC(C)C(C)=O → C=CNCC.CC=O: 87.2, +26.2
- C[C@H](O)[C@@H]1CC[C@](C)(N)S1 → CC1(N)CCCS1.CC=O: 89.3, +18.7
- CC[Si@H](Cl)[C@@H](C)C(C)=O → C=C[SiH](Cl)CC.CC=O: 82.8, +32.8
- CCOC(=O)/C=N/C → C/N=C/C=O.CC=O: 76.6, +26.4
- CC(=O)OC1=C(S)C1 → CC=O.O=C1CC1=S: 56.3, +25.7
- C[C@@H](N)[C@H](CO)[C@H](C)O → CC(N)CCO.CC=O: 96.8, +19.0
- CC(O)C(=O)N(N)C(C)(C)Cl → CC(C)(Cl)N(N)C=O.CC=O: 96.7, +17.8